Calculated reaction energies (gas phase, no zero-point energy; reactants and products apart)

**COCN=C=S.[SiH4]**
* COCN([SiH3])C=S, ΔE = -31.6 ± 0.5 kcal/mol
* COC/N=C/S[SiH3], ΔE = -21.5 ± 0.5 kcal/mol

* * *

**CC1C(=C=C=O)N1S**
* CC1C(C=C=O)=[N+]1[S-], ΔE = -7.5 ± 0.6 kcal/mol
* C/C=C(/C=C=O)N=S, ΔE = -25.3 ± 2.1 kcal/mol
* C/C=N\C(S)=C=C=O, ΔE = -33.4 ± 0.6 kcal/mol
* CC1N=C1C(S)=C=O, ΔE = -25.5 ± 0.6 kcal/mol
* CC1OC#C/C1=N\S, ΔE = +48.1 ± 0.6 kcal/mol

* * *

**CN1CC(C#CC=S)(CCl)O1**
* C[N+](=O)CC(=C=C=C[S-])CCl, ΔE = +9.5 ± 2.1 kcal/mol
* C=NC.O=C(C#CC=S)CCl, ΔE = -23.7 ± 0.8 kcal/mol
* C=[N+](C)OC(=C=C=C[S-])CCl, ΔE = +25.9 ± 0.8 kcal/mol
* CN(O)CC(=C=C=C=S)CCl, ΔE = -7.9 ± 0.8 kcal/mol

* * *

**O[C@]12CC[C@H]1C=CS2**
* OC1=[S+][CH-]C=CCC1, ΔE = +30.2 ± 0.6 kcal/mol
* O=C1CCC1/C=C\S, ΔE = +9.3 ± 0.6 kcal/mol
* O=C1CCC1CC=S, ΔE = +8.7 ± 0.6 kcal/mol
* OC1=CCC1/C=C\S, ΔE = +23.0 ± 0.6 kcal/mol
* O=C1CCC=CCS1, ΔE = -13.6 ± 0.6 kcal/mol
* CCC1C=CSC1=O, ΔE = -20.7 ± 0.6 kcal/mol
* O=C1CCCC=CS1, ΔE = -15.8 ± 0.6 kcal/mol